Computed reactions, easiest found (electronic energies, gas phase; reactants and products apart; from a machine-learned potential)

Start: C/C=C\C(C)(Cl)C(=S)Cl

| product | barrier (kcal/mol) | reaction energy (kcal/mol) |
|---|---|---|
| C=C[C@@H]1[C@](C)(Cl)[C@@]1(S)Cl | 36.2 ± 0.7 | +10.7 ± 0.6 |
| CC1=CC(C)SC1(Cl)Cl | 38.5 ± 0.7 | -18.3 ± 0.6 |
| C=C/C=C(/C)C(=S)Cl.Cl | 45.2 ± 0.6 | +10.7 ± 0.6 |
| C/C(=C\C(C)Cl)C(=S)Cl | 47.2 ± 2.1 | -8.8 ± 0.6 |
| C=C(/C=C\C)C(=S)Cl.Cl | 49.1 ± 0.8 | +11.4 ± 0.6 |

* * *

Start: C#CN1C(P)=COC1F

| product | barrier (kcal/mol) | reaction energy (kcal/mol) |
|---|---|---|
| FC1OC=C2PC[C]N21 | 32.1 ± 0.7 | -7.3 ± 0.6 |
| C#CN1C(=P)COC1F | 67.5 ± 0.6 | -4.0 ± 0.6 |

* * *

Start: NC1CNPC1.O/C=C\Cl

| product | barrier (kcal/mol) | reaction energy (kcal/mol) |
|---|---|---|
| N[C@@H]1CNP([C@@H](O)CCl)C1 | 36.4 ± 0.7 | -24.1 ± 0.7 |
| N[C@@H]1CPN([C@H](O)CCl)C1 | 47.4 ± 0.7 | -19.3 ± 0.7 |
| N[C@@H]1CNP[C@@H]1[C@@H](O)CCl | 91.2 ± 0.8 | -21.7 ± 0.7 |

* * *

Start: CO[C@@](O)(OCN)[C@H](O)Cl

| product | barrier (kcal/mol) | reaction energy (kcal/mol) |
|---|---|---|
| C=N.COC(O)(O)C(O)Cl | 46.4 ± 0.7 | +17.2 ± 0.7 |